Calculated relative energies of isomers, kcal/mol (gas phase, electronic energies; best shapes found; machine-learned potential)

isomer,energy
CCC(C)/C(C)=N/S,0
CC/C(C)=C(/C)SN,4 ± 1
CC[C@H](C)[C@@]1(C)NS1,8 ± 1
C=C(NS)C(C)CC,9 ± 1

isomer,energy
ONC1SSC=CC1=S,0
S=C1C[C@H]2ON[C@@H]1SS2,2 ± 1
[O-]NC1SSC=CC1=[SH+],25 ± 2
ONC1SSC=C=C1S,34 ± 1

isomer,energy
CC1CP(C)CO1,0
C=P1(C)CC(C)O1,12 ± 1
C/C=C/P(C)CO,14 ± 1
C=CCP(C)CO,15 ± 1
C=PCC(C)OC,27 ± 1

isomer,energy
CC(=C/C=S)/C=C/O,0
CC1=C(C=S)C(O)C1,11 ± 1
CC(=C=CS)/C=C/O,19 ± 1
C/C(C#CS)=C\CO,26 ± 1
CC1=C2[SH+]C2C(O)[CH-]1,51 ± 1